[R]CC(=O)OCC(C)=O: computed barriers against R (electronic energies, gas phase; closed-shell steps only; lowest routes found; from a machine-learned potential, ±0.8 kcal/mol)

R = methylsulfonyloxy: CC(=O)COC(=O)COS(C)(=O)=O → CC(=O)CO/C(O)=C/OS(C)(=O)=O

barrier, reaction energy (kcal/mol)
- dimethoxyphosphoryloxy  52  24
- methylsulfonyloxy  68  25
- dimethylphosphoryl  73  14
- dihydroxyboryl  74  25
- H  76  27
- hydroxymethyl  81  28